Calculated reaction path (electronic energies, gas phase; from a machine-learned potential, ±1.3 kcal/mol)

C[C@@]12CC[C@]1(C)[C@@H]2F → C=C1CC[C@H](C)[C@@H]1F

Reactant (Å):
C -0.3 2.0 -0.4
C 0.3 0.7 -0.3
C 0.7 -0.2 -1.5
C 0.3 -1.5 -0.8
C -0.1 -0.6 0.4
C -1.2 -0.9 1.4
C 1.1 0.2 0.8
F 2.4 -0.3 0.7
H 0.3 2.7 -0.9
H -0.6 2.4 0.6
H -1.2 2.0 -1.1
H 0.0 -0.0 -2.4
H 1.7 -0.1 -1.9
H -0.5 -2.0 -1.2
H 1.1 -2.2 -0.6
H -1.1 -1.8 1.9
H -1.4 -0.1 2.0
H -2.2 -1.1 0.8
H 0.9 0.8 1.7

Transition state (Å), 60.9 kcal/mol above it:
C -0.1 2.1 -0.7
C -0.1 0.7 -0.2
C 0.1 -0.4 -1.3
C 0.5 -1.6 -0.4
C 0.3 -1.2 1.0
C -1.1 -1.1 1.3
C 0.7 0.3 1.0
F 2.0 0.5 0.7
H 1.0 2.4 -1.0
H -0.4 2.8 0.0
H -0.7 2.3 -1.6
H -0.7 -0.5 -1.9
H 1.0 -0.1 -1.9
H -0.0 -2.5 -0.7
H 1.6 -1.9 -0.6
H -1.7 -2.0 1.0
H -1.3 -0.7 2.3
H -1.3 -0.2 0.6
H 0.4 0.8 1.9

Product (Å), at -25.7 kcal/mol:
C 0.2 2.2 -0.8
C -0.3 0.9 -0.5
C 0.1 -0.3 -1.4
C -0.1 -1.6 -0.6
C -0.1 -1.1 0.9
C -0.2 -1.9 2.0
C 0.2 0.4 0.9
F 1.5 0.6 1.0
H 1.2 2.3 -0.9
H -0.2 3.0 -0.1
H -0.2 2.5 -1.8
H -0.4 -0.3 -2.3
H 1.2 -0.1 -1.6
H -1.1 -2.0 -0.8
H 0.6 -2.3 -0.8
H -0.4 -2.9 1.9
H -0.2 -1.4 2.9
H -1.4 0.8 -0.4
H -0.3 0.9 1.8

Changing bonds at start, saddle and product (Å; atoms numbered as listed): C2–C5 1.57, 2.30, 2.39; C6–H18 1.09, 1.24, 3.79; C2–H18 3.23, 1.72, 1.10